Easiest reactions found, calculated (gas phase, no zero-point energy; machine-learned potential, ±0.03 eV)

CCC(C)/N=C(/O)N(C)N

| product | reaction energy (eV) | barrier (eV) | kind |
|---|---|---|---|
| CCC(C)NC(=O)N(C)N | -1.02 | 1.17 | [1,3] hydrogen shift |